Loss of propene, calculated reaction energy (gas phase, no zero-point energy; products apart; closed-shell steps only; machine-learned potential)

reaction energy in eV
CC#CSCCC → C=CC.CC=C=S: 0.58 ± 0.02
C=CC(=C)SC(C)C → C=CC.C=CC(C)=S: 0.85 ± 0.03
CC(C)C1CC=C1O → C=CC.OC1=CCC1: 1.15 ± 0.01
C=CCC(C)(N=C)OO → C=CC.C=NC(=C)OO: 1.12 ± 0.03
CC(C)C1OCCC1=O → C=CC.OC1=COCC1: 1.81 ± 0.02
C/C=N/SCCC → C/C=N/S.C=CC: 1.12 ± 0.02
CC#CSCCC → C=CC.CC#CS: 1.08 ± 0.02
CC(C)OCBr → C=CC.OCBr: 0.87 ± 0.02
C=C(C)OC(C)F → C=CC.CC(=O)F: -0.01 ± 0.02
C=C(C)[C@@](C)(CC)[C@@H](N)Cl → C=C(CC)C(N)Cl.C=CC: 1.07 ± 0.03